Computed barriers and reaction energies (gas phase, no zero-point energy; relative to separate molecules; closed-shell steps only; ±0.8 kcal/mol)

C/[CH:2]=[CH:3]/CNS.OCCC[OH:1] → C[CH2:2][CH:3](CNS)[O:1]CCCO (addition): broken O1–H4; formed O1–C3, H4–C2; Ea = 60.9 kcal/mol; ΔE -16.9 kcal/mol

C/[CH:2]=[CH:3]/CNS.OCC[CH2:1]O → C[CH2:2][C@H:3](CNS)[C@H:1](O)CCO (addition): broken C1–H4; formed C1–C3, H4–C2; Ea = 94.0 kcal/mol; ΔE -24.4 kcal/mol